Computed reactions and their energies (electronic energies, gas phase; products apart; closed-shell steps only)

reaction, reaction energy (eV)
CCCC(C)C(=O)OC>>C/C=C(/O)OC.C=CC,2.27 ± 0.02
CCCC(C)C(=O)OC>>C/C=C(\O)OC.C=CC,2.28 ± 0.02
CCCC(C)C(=O)OC>>CCC/C(C)=C(\O)OC,1.21 ± 0.02
CCCC(C)C(=O)OC>>CO[C@]1(O)CCC[C@@H]1C,0.45 ± 0.02
CCCC(C)C(=O)OC>>C.C/C=C\CC.O=C=O,0.24 ± 0.02
CCCC(C)C(=O)OC>>CC(C)CC(C)C(=O)O,-0.51 ± 0.02
C[C@H](C[C@H](O)S)C(C)(C)P>>CC(CC=S)C(C)(C)P.O,0.50 ± 0.03
C[C@H](C[C@H](O)S)C(C)(C)P>>CC(CC=O)C(C)(C)P.S,0.53 ± 0.03
C[C@H](C[C@H](O)S)C(C)(C)P>>CC(C)C(C)(C)P.OC=S,0.39 ± 0.03
COC1CN(F)CO1>>COC1C=NCO1.F,-1.49 ± 0.02
COC1CN(F)CO1>>COC1CN=CO1.F,-1.86 ± 0.02
COC1CN(F)CO1>>COC=O.F.[CH]N=C,0.40 ± 0.03
COC1CN(F)CO1>>CO[C@H]1OCN[C@@H]1F,-1.91 ± 0.02
CNC(C)(C)CC(C)=S>>CNC(C)(C)/C=C(\C)S,0.26 ± 0.03
CNC(C)(C)CC(C)=S>>C=C(S)CC(C)(C)NC,0.16 ± 0.03
CNC(C)(C)CC(C)=S>>C=C(C)CC(C)=S.CN,0.84 ± 0.03
CNC/N=C/C(F)(C=S)ON>>CNC/N=C/[C@]1(F)ON[C@H]1S,0.01 ± 0.03
CNC/N=C/C(F)(C=S)ON>>CNCN[C@H]1NO[C@@]1(F)C=S,0.16 ± 0.03
CNC/N=C/C(F)(C=S)ON>>CNC/N=C/C(=C=S)ON.F,0.83 ± 0.03
C[C@H]1N[C@H](S)CC(S)=C1N>>C[C@H]1[NH2+][C@H]([S-])CC(S)=C1N,0.88 ± 0.03
C[C@H]1N[C@H](S)CC(S)=C1N>>C[C@H]1N[C@H](S)C[C@H](S)C1=N,0.22 ± 0.03
C[C@H]1N[C@H](S)CC(S)=C1N>>C=C/C(N)=C(/S)CC(N)S,0.69 ± 0.03
C[C@H]1N[C@H](S)CC(S)=C1N>>CC(N)/C(N)=C(S)\C=C\S,0.51 ± 0.03
C[C@H]1N[C@H](S)CC(S)=C1N>>C/C(S)=C(/N)C(C)NC=S,0.21 ± 0.03
C[C@H]1N[C@H](S)CC(S)=C1N>>C/C=C(\N)C(S)CC(=N)S,0.52 ± 0.03
CC1(C)CC=CCC1(C)C>>C=CC=C.CC(C)=C(C)C,1.81 ± 0.02
CC1(C)CC=CCC1(C)C>>CC1(C)C[C@H]2CC[C@]1(C)C2,-0.35 ± 0.02
O=CCC#CCF>>FCc1ccco1,-1.50 ± 0.02
O=CCC#CCF>>C=C=C(C=O)CF,-0.25 ± 0.02
O=CCC#CCF>>OC1CC1=C=CF,1.27 ± 0.02
O=CCC#CCF>>FCC1=C=CCO1,1.45 ± 0.02
O=CCC#CCF>>O/C=C/C#CCF,0.15 ± 0.02
O=CCC#CCF>>C=C=C(F)CC=O,0.02 ± 0.02
O=CCC#CCF>>C=C=C=CC=O.F,0.58 ± 0.02
O=CCC#CCF>>C=C=C=C.O=CF,0.66 ± 0.02